Calculated reactions, lowest barriers found (gas phase, electronic energies; products apart; closed-shell steps only; from a machine-learned potential)

Reactions of N#CCc1ccncn1
* N#C/C=C1\C=CN=CN1, Ea = 62.0 ± 0.6 kcal/mol, ΔE +10.2 ± 0.6 kcal/mol  ([1,3] hydrogen shift)
* C1=NC1c1ccncn1, Ea = 80.0 ± 2.1 kcal/mol, ΔE +41.3 ± 0.6 kcal/mol

Reactions of CC#Cc1ccncn1
* C=C=C=C1C=CN=CN1, Ea = 59.7 ± 0.6 kcal/mol, ΔE +24.2 ± 0.6 kcal/mol  ([1,5] hydrogen shift)
* C=C=C1C2=NC=NCC12, Ea = 109.6 ± 0.7 kcal/mol, ΔE +72.8 ± 0.6 kcal/mol

Reactions of C=NCC(=S)C(C)(C)C
* C#N.C=C(S)C(C)(C)C, Ea = 37.3 ± 0.6 kcal/mol, ΔE +2.8 ± 0.6 kcal/mol  (loss of hydrogen cyanide)
* CC(C)(C)C1C=NCS1, Ea = 42.0 ± 0.7 kcal/mol, ΔE -23.5 ± 0.6 kcal/mol
* C=N/C=C(/S)C(C)(C)C, Ea = 51.1 ± 0.6 kcal/mol, ΔE -0.2 ± 0.6 kcal/mol  ([1,3] hydrogen shift)
* C=[NH+]/C=C(\[S-])C(C)(C)C, Ea = 60.3 ± 0.7 kcal/mol, ΔE +2.4 ± 0.7 kcal/mol  ([1,2] hydrogen shift)
* C=[NH+]/C=C(/[S-])C(C)(C)C, Ea = 64.7 ± 0.7 kcal/mol, ΔE +15.3 ± 0.6 kcal/mol  ([1,2] hydrogen shift)
* C/N=C/C(=S)C(C)(C)C, Ea = 77.7 ± 0.6 kcal/mol, ΔE -5.7 ± 0.6 kcal/mol  ([1,3] hydrogen shift)